Computed barriers and reaction energies (gas phase, electronic energies; reactants and products apart)

reactant: CCC(N=[NH:3])=[NH:2].CCO[SiH2:1]O
product: CCO[SiH:1](O)[NH:2]/C(CC)=N\[NH2:3]
bonds: broken Si1-H4; formed Si1-N2, H4-N3
barrier: 113 ± 3 kJ/mol
reaction energy: -247 ± 3 kJ/mol

reactant: CCC(N=[NH:3])=[NH:2].O[SiH2]OC[CH3:1]
product: CC/C(=N/[NH:3][CH2:1]CO[SiH2]O)[NH2:2]
bonds: broken C1-H4; formed C1-N3, H4-N2
barrier: 200 ± 3 kJ/mol
reaction energy: -123 ± 3 kJ/mol

* * *

reactant: C[C@:1]12NN[C@H:2]1P2F
product: C[C:1]1=P(F)=[CH:2]NN1
bonds: broken C1-C2
barrier: 56 ± 2 kJ/mol
reaction energy: -50 ± 2 kJ/mol

reactant: C[C@:1]12N[NH:2][C@H:3]1[P:4]2F
product: C[C-:1]([NH+]=[NH:2])/[CH:3]=[P:4]/F
bonds: broken C1-P4, N2-C3
barrier: 163 ± 9 kJ/mol
reaction energy: -65 ± 2 kJ/mol

reactant: C[C@@:1]12[C@@H](N[NH:2]1)[P:3]2F
product: C[C:1]1=[N:2]NC1[PH:3]F
bonds: broken C1-P3, N2-H4; formed P3-H4
barrier: 172 ± 2 kJ/mol
reaction energy: -52 ± 2 kJ/mol

reactant: F[P:3]1[C@@H]2NN[C@@:2]21[CH3:1]
product: F[PH:3]C1NN[C:2]1=[CH2:1]
bonds: broken C1-H4, C2-P3; formed P3-H4
barrier: 201 ± 2 kJ/mol
reaction energy: -9 ± 2 kJ/mol

reactant: C[C@:1]12[NH:2]N[C@H:3]1[P:4]2F
product: C[C:1]1=[CH:3]N[NH:2][P:4]1F
bonds: broken C1-N2, C3-P4; formed N2-P4
barrier: 208 ± 3 kJ/mol
reaction energy: -218 ± 2 kJ/mol

* * *

reactant: N[CH:1]([OH:2])[O:3]CCCC=O
product: N[CH:1]=[O:2].O=CCCC[OH:3]
bonds: broken C1-O3, O2-H4; formed O3-H4
barrier: 158 ± 3 kJ/mol
reaction energy: -3 ± 3 kJ/mol

reactant: O=CCCCO[CH:2]([NH2:1])[OH:3]
product: O=CCCCO[CH:2]=[O:3].[NH3:1]
bonds: broken N1-C2, O3-H4; formed N1-H4
barrier: 164 ± 3 kJ/mol
reaction energy: -10 ± 3 kJ/mol

reactant: O=CCCCO[CH:2]([NH2:1])[OH:3]
product: O=CCCCO[CH:2]=[NH:1].[OH2:3]
bonds: broken N1-H4, C2-O3; formed O3-H4
barrier: 213 ± 3 kJ/mol
reaction energy: 34 ± 3 kJ/mol

reactant: O=CCCC[O:3][CH:2](O)[NH2:1]
product: O=CCCC[OH:3].O[CH:2]=[NH:1]
bonds: broken N1-H4, C2-O3; formed O3-H4
barrier: 230 ± 3 kJ/mol
reaction energy: 43 ± 3 kJ/mol

reactant: NC(O)OCC[CH2:1]C=[O:2]
product: NC(O)OCC/[CH:1]=C/[OH:2]
bonds: broken C1-H3; formed O2-H3
barrier: 298 ± 3 kJ/mol
reaction energy: 36 ± 3 kJ/mol

reactant: NC(O)[O:1][CH2:2][CH2:3]CC=O
product: NC(O)[OH:1].O=CC[CH:3]=[CH2:2]
bonds: broken O1-C2, C3-H4; formed O1-H4
barrier: 309 ± 3 kJ/mol
reaction energy: 65 ± 3 kJ/mol

* * *

reactant: CC1=C[C@:1](C)(S)[C@@H:2]1C
product: CC(/C=[C:1](\C)S)=[CH:2]/C
bonds: broken C1-C2
barrier: 153 ± 2 kJ/mol
reaction energy: -30 ± 2 kJ/mol

reactant: C[C@H]1[C@@](C)([SH:3])[CH:2]=[C:1]1C
product: C[C@H]1[C@]2(C)[C@H:2]([C@@H:1]1C)[S:3]2
bonds: broken S3-H4; formed C1-H4, C2-S3
barrier: 244 ± 2 kJ/mol
reaction energy: -15 ± 2 kJ/mol

* * *

reactant: CC(N)(F)/[N:1]=C/[SH:2]
product: CC(N)(F)[NH:1]C=[S:2]
bonds: broken S2-H3; formed N1-H3
barrier: 123 ± 2 kJ/mol
reaction energy: -37 ± 2 kJ/mol

reactant: C[C:1](/N=C/S)([NH2:2])[F:3]
product: C[C:1](/N=C/S)=[NH:2].[FH:3]
bonds: broken C1-F3, N2-H4; formed F3-H4
barrier: 139 ± 2 kJ/mol
reaction energy: 57 ± 2 kJ/mol

* * *

reactant: C/[C:2](F)=N\C#[CH:1].CC1(Br)[CH:3]=[N:4]1
product: C[C@]1(Br)[C@@H:3]2[CH:1]=C=N[C@:2](C)(F)[N:4]12
bonds: formed C1-C3, C2-N4
barrier: 69 ± 4 kJ/mol
reaction energy: -106 ± 3 kJ/mol

reactant: C/[C:2](F)=N\C#[CH:1].CC1(Br)[CH:3]=[N:4]1
product: C[C@]1(Br)[C@@H:3]2[C@:2](C)(F)N=C=[CH:1][N:4]12
bonds: formed C1-N4, C2-C3
barrier: 108 ± 3 kJ/mol
reaction energy: -73 ± 3 kJ/mol